Addition, calculated (gas phase, no zero-point energy; relative to separate molecules; from a machine-learned potential)

barrier, reaction energy in kcal/mol
CC(=O)O.S=C=NCCl → C=C(O)O/C(S)=N\CCl: 45.8 ± 0.6, 27.2 ± 0.6
C=CCN=C=S.O=CO → O=COCCCN=C=S: 39.3 ± 0.6, -15.8 ± 0.6
CBC.S=C=NCc1ccncc1 → CB(C)C1C=C(CN=C=S)CC=N1: 37.5 ± 0.9, -4.1 ± 0.9
C=CO.OCN=C=S → CC(O)C(=S)/N=C/O: 43.7 ± 0.6, -24.9 ± 0.6
CN=C=S.c1c[nH]cn1 → C/N=C(/S)n1ccnc1: 50.0 ± 0.6, 1.6 ± 0.6
CC(=O)CN=C=S.O=[O+][O-] → CC(=O)C(N=C=S)OOO: 20.4 ± 2.2, -43.8 ± 0.9
CC(=O)CN=C=S.CS → CSC(=S)NCC(C)=O: 31.4 ± 0.6, -23.0 ± 0.6
O=C(O)CN=C=S.c1ccoc1 → O=C(CN=C=S)OC1CC=CO1: 34.8 ± 0.8, -2.1 ± 0.8
C=CO.S=C=NCc1ccco1 → O=CCC1C=C(CN=C=S)OC1: 36.5 ± 0.8, -15.3 ± 0.8
C=[N+]=[N-].N#CCCN=C=S → C=[N+]=NC(=[N-])CCN=C=S: 36.1 ± 0.8, 33.0 ± 0.8